Computed reactions, easiest found (gas phase, electronic energies; relative to the pair in contact; products in contact; machine-learned potential)

product, barrier, reaction energy (eV)

**CCC1CS1.[F-]**
CCC([S-])CF	0.24 ± 0.02	-0.68 ± 0.02
CCC(F)C[S-]	0.32 ± 0.02	-0.60 ± 0.02
C/C=C/C[S-].F	0.37 ± 0.02	-0.31 ± 0.02
C=CCC.F[S-]	0.94 ± 0.02	0.84 ± 0.02
C=C([S-])CC.F	1.32 ± 0.02	-1.10 ± 0.02
CC/C=C/[S-].F	1.33 ± 0.02	-0.93 ± 0.02

---

**CC(C)(C)C1CS1.[OH-]**
CC(C)(C)[C-]1CS1.O	0.29 ± 0.02	0.23 ± 0.02
CC(C)(C)C1[CH-]S1.O	0.34 ± 0.02	0.21 ± 0.02
CC(C)(C)C(O)C[S-]	0.50 ± 0.02	-1.59 ± 0.02

---

**COC1CS1.[OH-]**
COC(O)C[S-]	0.31 ± 0.02	-1.79 ± 0.02
COC([S-])CO	0.52 ± 0.02	-1.70 ± 0.02
C=COC.O[S-]	0.64 ± 0.02	-0.03 ± 0.02
O.[CH2-]/[O+]=C/C[S-]	0.81 ± 0.02	0.68 ± 0.02
CO.O=CC[S-]	2.18 ± 0.02	-1.76 ± 0.02

---

**Clc1ccc(C2CS2)cc1.[OH-]**
Clc1ccc([C-]2CS2)cc1.O	0.22 ± 0.03	-0.10 ± 0.03
OCC([S-])c1ccc(Cl)cc1	0.27 ± 0.03	-1.60 ± 0.03
Clc1c[c-]c(C2CS2)cc1.O	0.34 ± 0.03	0.25 ± 0.03
OC(C[S-])c1ccc(Cl)cc1	0.49 ± 0.03	-1.57 ± 0.03

---

**CN(C)C1CS1.[OH-]**
CN(C)[C]C[S-].O	0.13 ± 0.02	-0.11 ± 0.02
CN(C)C(O)C[S-]	0.28 ± 0.02	-1.68 ± 0.02
CN(C)C([S-])CO	0.35 ± 0.02	-1.58 ± 0.02

---

**C[S-].NCC1CS1**
CSCC([S-])CN	0.38 ± 0.02	-0.73 ± 0.02
CSC(CN)C[S-]	0.46 ± 0.02	-0.63 ± 0.02

---

**C1CS1.C[S-]**
CSCC[S-]	0.28 ± 0.02	-0.77 ± 0.02
C=C.CS[S-]	0.68 ± 0.02	-0.35 ± 0.02
C=C[S-].CS	1.65 ± 0.09	-0.51 ± 0.02
[CH2-]SCSC	1.91 ± 0.02	0.99 ± 0.02

---

**C=C(C)C1CS1.C[S-]**
C=C(C)C([S-])CSC	0.30 ± 0.02	-0.76 ± 0.02
C=C(C)C(C[S-])SC	0.33 ± 0.03	-0.65 ± 0.02
CSC/C(C)=C\C[S-]	0.47 ± 0.02	-0.78 ± 0.02
C=CC(=C)C.CS[S-]	0.74 ± 0.03	-0.42 ± 0.03

---

**C[S-].c1csc(C2CS2)c1**
CSCC([S-])c1cccs1	0.29 ± 0.03	-0.87 ± 0.03
CSC(C[S-])c1cccs1	0.40 ± 0.03	-0.72 ± 0.03
C=Cc1cccs1.CS[S-]	0.60 ± 0.04	-0.62 ± 0.03
C=C([S-])c1cccs1.CS	1.79 ± 0.09	-0.60 ± 0.03

---

**COC(=O)C1CS1.C[S-]**
COC(=O)C(C[S-])SC	0.14 ± 0.03	-0.79 ± 0.03
COC(=O)C([S-])CSC	0.22 ± 0.03	-1.01 ± 0.03
C=CC(=O)OC.CS[S-]	0.58 ± 0.03	-0.47 ± 0.03
CO/C([O-])=C/CSSC	1.26 ± 0.09	-0.46 ± 0.03
C=C([S-])C(=O)OC.CS	1.44 ± 0.03	-0.45 ± 0.03
C=S.CO/C([O-])=C/SC	1.70 ± 0.03	0.69 ± 0.03
CSC.O=C([O-])C1CS1	2.21 ± 0.03	-0.99 ± 0.03

---

**C[S-].O=CC1CS1**
CSC(C=O)C[S-]	0.12 ± 0.02	-0.69 ± 0.02
CSCC([S-])C=O	0.36 ± 0.02	-0.88 ± 0.02
CS.[O-]/C=C/C=S	1.61 ± 0.09	-0.90 ± 0.02
C=C[S-].CSC=O	2.01 ± 0.09	-0.26 ± 0.02

---

**C=[NH2+].c1coc(C2CS2)c1**
NC[C@]1([C@H]2CS2)C=CC=[O+]1	0.12 ± 0.03	-0.06 ± 0.03
C1=C[O+]=C(C2CS2)C1.C=N	0.80 ± 0.03	0.75 ± 0.03